Loss of acetaldehyde: 9 computed examples (gas phase, no zero-point energy; closed-shell steps only)

barrier in kJ/mol
CCOC(N)(Cl)C#CC=O>>CC=O.NC(Cl)=C=CC=O  184 ± 3
C[C@@H](O)O[C@]1(C)CCS1>>CC(=O)CCS.CC=O  130 ± 3
C[C@@H](O)O[C@]1(C)CCS1>>CC1(O)CCS1.CC=O  204 ± 3
[BH3-]C(C=[N+](C)C)C(C)=O>>B/C=C/N(C)C.CC=O  129 ± 3
C=C=C(Cl)N(C(C)C)C(C)O>>C=C=C(Cl)NC(C)C.CC=O  189 ± 3
C=C(COCC)C(C)(C)CC>>C=C(C)C(C)(C)CC.CC=O  207 ± 2
CC(=O)/C(CCBr)=N\O>>CC=O.[O-][N+]#CCCBr  288 ± 3
C=COC(/C=C/F)OC>>CC=O.COC=C=CF  224 ± 3
C/C=C(\CN)OCC>>C/C=C\CN.CC=O  433 ± 9